Calculated reaction energies (gas phase, no zero-point energy; from a machine-learned potential, ±0.6 kcal/mol)

C[C@H]1BO[C@H:3]([CH2:2][BH2:1])[S:4]C1 → CC(BO[CH:3]=[CH2:2])C[S:4][BH2:1] (rearrangement): broken B1–C2, C3–S4; formed B1–S4; ΔE -4.0 kcal/mol

BC[C@H]1O[BH:1][C@H:2](C)[CH2:3]S1 → BCC(O[BH2:1])S/[CH:3]=[CH:2]\C (rearrangement): broken B1–C2, C3–H4; formed B1–H4; ΔE 27.1 kcal/mol

B[CH2:1][C@@H:2]1SC[C@@H](C)B[O:3]1 → B/[CH:1]=[CH:2]/SCC(C)B[OH:3] (rearrangement): broken C1–H4, C2–O3; formed O3–H4; ΔE 2.9 kcal/mol

B[CH2:1][C@H:2]1OB[C@H](C)C[S:3]1 → B/[CH:1]=[CH:2]/OBC(C)C[SH:3] (rearrangement): broken C1–H4, C2–S3; formed S3–H4; ΔE 12.8 kcal/mol

BC[C@H]1OB[C@H:1](C)C[S:2]1 → BCC1O[BH-]=[C:1](C)C[SH+:2]1 (hydrogen shift): broken C1–H3; formed S2–H3; ΔE 60.6 kcal/mol